Computed reactions, easiest found (electronic energies, gas phase; relative to separate molecules; products apart, ions in contact)

Start: C/N=C(/NS)SN
* CN/C(=N/S)SN, Ea = 183 ± 2 kJ/mol, reaction energy -19 ± 2 kJ/mol  ([1,3] hydrogen shift)
* CN=C=N.[NH2+]=S.[SH-], Ea = 241 ± 9 kJ/mol, reaction energy 215 ± 9 kJ/mol
Start: C/C=C(N=N)\C(F)=C(\C)F
* CC=C=C(F)C(C)F.N#N, Ea = 95 ± 3 kJ/mol, reaction energy -168 ± 3 kJ/mol  (loss of nitrogen)
Start: Cn1[pH]ccc1=S.N#CC1=CCN1
* Cn1pccc1[S-].N#CC1=[NH+]CC1, Ea = 63 ± 4 kJ/mol, reaction energy 27 ± 9 kJ/mol  (hydrogen transfer between molecules)
* CN1PC=C[C@]1(S)[C@@H]1CN=C1C#N, Ea = 125 ± 4 kJ/mol, reaction energy -28 ± 4 kJ/mol  (addition)
* CN1P[C@H]([C@]2(C#N)C=CN2)CC1=S, Ea = 140 ± 4 kJ/mol, reaction energy -83 ± 4 kJ/mol  (addition)
* CN1P[C@H]2C=C1S[C@@H]1CN[C@@]12C#N, Ea = 160 ± 4 kJ/mol, reaction energy 63 ± 4 kJ/mol  ([4+2] cycloaddition)
Start: C#CC(C)(CN=O)NC
* C#C/C(C)=N\C.C=NO, Ea = 100 ± 3 kJ/mol, reaction energy -1 ± 3 kJ/mol
* C=C=C(C)CN=O.C=N, Ea = 186 ± 3 kJ/mol, reaction energy 58 ± 3 kJ/mol
* C#CC(C)(/C=N/O)NC, Ea = 261 ± 3 kJ/mol, reaction energy -59 ± 3 kJ/mol  ([1,3] hydrogen shift)
* C=C1ON=CC1(C)NC, Ea = 331 ± 3 kJ/mol, reaction energy -190 ± 3 kJ/mol
Start: O=NC1=CNOOC1
* O=C/C(=C\NO)N=O, Ea = 81 ± 9 kJ/mol, reaction energy -238 ± 3 kJ/mol
* O=NC1=C[NH+]([O-])OC1, Ea = 101 ± 9 kJ/mol, reaction energy 12 ± 2 kJ/mol  ([1,2] shift of a group)
* C1OONC2ON=C12, Ea = 125 ± 2 kJ/mol, reaction energy 51 ± 2 kJ/mol  (ring closure (ring of 4))
Start: BCOC#CS.O=CCC1CC1
* BCOC(=C=S)C(O)CC1CC1, Ea = 59 ± 4 kJ/mol, reaction energy -133 ± 4 kJ/mol  (addition)
Start: C=C(C(N)O)N1CCO1
* C/C(=N\CC=O)C(N)O, Ea = 105 ± 9 kJ/mol, reaction energy -247 ± 3 kJ/mol
* NC(O)C1=NCCOC1, Ea = 128 ± 9 kJ/mol, reaction energy -250 ± 3 kJ/mol  ([1,3] shift of a group)
* C=NC(=C)C(N)O.C=O, Ea = 134 ± 9 kJ/mol, reaction energy -99 ± 3 kJ/mol  (retro-[2+2] cycloaddition)
* C=C=NCCO.NC=O, Ea = 166 ± 3 kJ/mol, reaction energy -159 ± 3 kJ/mol
* C=C(C=O)N1CCO1.N, Ea = 169 ± 3 kJ/mol, reaction energy 35 ± 3 kJ/mol  (loss of ammonia)
* C=C(C=N)N1CCO1.O, Ea = 237 ± 3 kJ/mol, reaction energy 50 ± 3 kJ/mol  (loss of water)
Start: CN[C@H]1N[C@H](C)O1
* CC=O.CNC=N, Ea = 109 ± 2 kJ/mol, reaction energy -17 ± 2 kJ/mol  (retro-[2+2] cycloaddition)
* CC=N.CNC=O, Ea = 155 ± 2 kJ/mol, reaction energy -48 ± 2 kJ/mol  (retro-[2+2] cycloaddition)